Easiest reactions found, calculated (electronic energies, gas phase; machine-learned potential, ±0.6 kcal/mol)

# C1=CCC2NCCC=1O2
→ [O-]C1=C=CC/C=[NH+]/CC1: barrier 14.6 kcal/mol, energy change +8.7 kcal/mol
→ C=CC#CCCNC=O: barrier 33.0 kcal/mol, energy change -34.8 kcal/mol
→ NCCC1=C=CC=CO1: barrier 55.7 kcal/mol, energy change -2.0 kcal/mol